Easiest computed reactions found for CC#CCOC, by partner (electronic energies, gas phase; relative to separate molecules; from a machine-learned potential)

| partner | products | barrier (kJ/mol) | reaction energy (kJ/mol) |
|---|---|---|---|
| cyclopentadiene | COCC1=C(C)[C@H]2C=C[C@@H]1C2 | 88 ± 2 | -139 ± 2 |
| dimethylborane | COC/C=C(\C)B(C)C | 11 ± 3 | -189 ± 3 |
| pyridine | COCC1=C(C)[C@H]2C=C[C@@H]1N=C2 | 141 ± 4 | -56 ± 4 |
| hydrogen fluoride | COC/C=C(\C)F | 197 ± 2 | -107 ± 2 |
| formonitrile oxide | COCc1cnoc1C | 59 ± 3 | -337 ± 3 |
| methyl vinyl ether | C=C=C(CCOC)COC | 141 ± 2 | -79 ± 2 |
| 2-methoxybutadiene | COCC1=C(C)CC=C(OC)C1 | 115 ± 2 | -240 ± 2 |
| methylenetrimethylphosphorane | C=C=C(COC)P(C)(C)(C)C | 107 ± 3 | 1 ± 3 |
| formaldehyde oxide | COCC1=C(C)OOC1 | 0 ± 2 | -334 ± 2 |
| hydrogen bromide | COC/C=C(\C)Br | 144 ± 2 | -128 ± 2 |